Calculated reaction path (electronic energies, gas phase; machine-learned potential, ±0.6 kcal/mol)

C=CN(C)C#CCCBr → C[N+]1=CCC(CCBr)=[C-]1 (ring closure (ring of 5))

Reactant (Å):
C 1.047 -1.953 -1.491
C 1.310 -0.716 -1.916
N 0.886 0.467 -1.306
C 1.590 1.705 -1.609
C 0.232 0.407 -0.132
C -0.342 0.364 0.930
C -1.115 0.285 2.170
C -2.397 -0.497 1.937
Br -3.423 -0.631 3.584
H 1.384 -2.795 -2.073
H 0.490 -2.133 -0.583
H 1.870 -0.541 -2.823
H 1.834 1.720 -2.668
H 2.509 1.800 -1.027
H 0.940 2.545 -1.386
H -0.533 -0.195 2.958
H -1.359 1.290 2.517
H -3.041 -0.011 1.213
H -2.194 -1.515 1.624

Transition state (Å), 38 kcal/mol above it:
C 0.384 -1.246 -0.651
C 1.121 -0.334 -1.395
N 1.188 0.927 -0.936
C 1.895 1.984 -1.634
C 0.449 1.186 0.197
C -0.377 0.260 0.566
C -1.121 -0.218 1.752
C -2.251 -1.147 1.354
Br -3.260 -1.709 2.920
H 0.052 -2.151 -1.147
H 0.692 -1.402 0.381
H 1.545 -0.526 -2.370
H 2.062 1.685 -2.666
H 2.851 2.189 -1.158
H 1.285 2.883 -1.596
H -0.465 -0.722 2.465
H -1.524 0.659 2.259
H -2.957 -0.664 0.687
H -1.881 -2.058 0.895

Product (Å), at 8 kcal/mol:
C 0.623 -1.184 -0.268
C 1.283 -0.360 -1.299
N 1.025 0.884 -1.052
C 1.491 1.998 -1.853
C 0.195 1.147 0.137
C -0.026 -0.123 0.587
C -0.855 -0.466 1.784
C -2.261 -0.839 1.353
Br -3.358 -1.375 2.876
H -0.084 -1.878 -0.733
H 1.354 -1.794 0.271
H 1.887 -0.678 -2.136
H 2.102 1.642 -2.678
H 2.059 2.663 -1.208
H 0.623 2.537 -2.219
H -0.417 -1.294 2.345
H -0.901 0.400 2.442
H -2.768 0.005 0.899
H -2.279 -1.688 0.676

Bond lengths, start to saddle to product (Å; atoms in order): C1-C6 3.63, 2.08, 1.51